Calculated reaction energies (gas phase, electronic energies; reactants and products apart; from a machine-learned potential)

COC1=C([NH:1]C)C1=[O:2]>>COC1=C([OH:2])C/1=[N:1]/C
broken N1–H3; formed O2–H3
ΔE 0.92 ± 0.02 eV

COC1=[C:2](N[CH3:1])C1=[O:3]>>COC1=C([OH:3])[C:2]12N[CH2:1]2
broken C1–H4; formed C1–C2, O3–H4
ΔE 1.97 ± 0.02 eV

C[C@H]1[C@@H](F)[C@@H]1C([NH2:1])=[O:2]>>C[C@H]1[C@@H](F)[C@@H]1C(=[NH:1])[OH:2]
broken N1–H3; formed O2–H3
ΔE 0.55 ± 0.02 eV

C[C@H:1]1[C@@H:2](F)[C@@H:3]1C(N)=O>>C/[C:1]([CH2:2]F)=[CH:3]\C(N)=O
broken C1–H4, C2–C3; formed C2–H4
ΔE -0.31 ± 0.02 eV

C[C@H]1[C@@H](F)[C@@H:1]1C(N)=[O:2]>>C[C@H]1[C@@H](F)/[C:1]1=C(\N)[OH:2]
broken C1–H3; formed O2–H3
ΔE 1.51 ± 0.02 eV

C[C@H]1[C@@H:1]([F:2])[C@@H:3]1C(N)=O>>CC1[CH:1]=[C:3]1C(N)=O.[FH:2]
broken C1–F2, C3–H4; formed F2–H4
ΔE 1.67 ± 0.02 eV

CC1(C)[PH:1][C:2]1(C)[CH:3]=O>>CC(C)([PH2:1])[C:2](C)=[C:3]=O
broken P1–C2, C3–H4; formed P1–H4
ΔE 0.35 ± 0.02 eV

CC1(C)[PH:1][C:2]1(C=O)[CH3:3]>>CC(C)([PH2:1])[C:2](C=O)=[CH2:3]
broken P1–C2, C3–H4; formed P1–H4
ΔE 0.26 ± 0.02 eV

CC1(C)C(C)([CH:2]=[O:3])[PH:1]1>>CC1(C)C2(C)[P:1]1[O:3][CH2:2]2
broken P1–H4; formed P1–O3, C2–H4
ΔE -0.04 ± 0.02 eV

CC1(C)P[C:1]1(C)[CH:2]=O>>CC1(C)P[CH:1]1C.[O+]#[C-:2]
broken C1–C2, C2–H3; formed C1–H3
ΔE 0.14 ± 0.02 eV

CC1([CH3:1])C(C)([CH:3]=[O:4])[PH:2]1>>CC1([CH3:1])[C@]2(C)[P:2]1[C@@H:3]2[OH:4]
broken C1–H5, P2–H6; formed C1–H6, P2–C3, O4–H5
ΔE 0.66 ± 0.02 eV

CC1(C=O)[C:2](C)([CH3:1])[PH:3]1>>CC1(C=O)[C:2](C)=[P:3]1.[CH4:1]
broken C1–C2, P3–H4; formed C1–H4
ΔE 1.14 ± 0.02 eV

COCC[PH2:1].NC(F)[CH:2]([OH:3])[OH:4]>>COCC[PH3:1][OH:4].NC(F)[CH:2]=[O:3]
broken C2–O4, O3–H5; formed P1–O4, P1–H5
ΔE 1.35 ± 0.03 eV

C[O:1][CH2:2]CP.N[CH:3](F)C(O)O>>C[OH:1].N[C:3](F)(C(O)O)[CH2:2]CP
broken O1–C2, C3–H4; formed O1–H4, C2–C3
ΔE -0.35 ± 0.03 eV

C=NCC[CH:1]1N=C[CH2:2]1>>C=NCC/[CH:1]=N/C=[CH2:2]
broken C1–C2
ΔE -0.27 ± 0.02 eV

C=NCC[CH:1]1N=C[CH2:2]1>>C=NCC/[CH:1]=N\C=[CH2:2]
broken C1–C2
ΔE -0.15 ± 0.02 eV

F[C:1]#C[CH2:2][O:3][PH2:4]>>F[CH:1]=C=[CH2:2].[O:3]=[PH:4]
broken C2–O3, P4–H5; formed C1–H5
ΔE -0.12 ± 0.02 eV

F[C:1]#C[CH2:2]OP>>F[CH:1]=C=[CH:2]OP
broken C2–H3; formed C1–H3
ΔE -0.72 ± 0.02 eV

F/[CH:2]=C(/N1NO1)[OH:1].NCC(=O)[CH:4]=[CH2:3]>>NCC(=O)[C@H:4]([C@@H:2](F)C(N1NO1)=[O:1])[CH3:3]
broken O1–H5; formed C2–C4, H5–C3
ΔE -1.51 ± 0.04 eV

C=CC[CH:1]1N=[C:2]1C>>C=CC/[CH:1]=N\[C:2]C
broken C1–C2
ΔE 0.62 ± 0.02 eV

C[C:4]1=N[CH:3]1C[CH:2]=[CH2:1]>>C[C@@:4]12N=[CH:3]C[C@@H:2]1[CH2:1]2
broken C3–C4; formed C1–C4, C2–C4
ΔE -1.24 ± 0.02 eV

C=CC[CH:1]1N=[C:2]1[CH3:3]>>C=CC[CH:1]([N+]#[C-:2])[CH3:3]
broken C1–C2, C2–C3; formed C1–C3
ΔE -0.72 ± 0.02 eV